Loss of methylamine, calculated (gas phase, electronic energies; closed-shell steps only; ±2 kJ/mol)

barrier in kJ/mol
CN[C@@]1(O)C[C@H]1C → CC1CC1=O.CN: 183
CNC(C)(O)CPN → CC(=O)CPN.CN: 160
CNC(O)/C=C\F → CN.O=C/C=C\F: 181
C/C=C(\O)C(C)(O)NC → C/C=C(\O)C(C)=O.CN: 137
CNCCSC=O → C=CSC=O.CN: 255
CNC[C@@H]1CCN[C@@H]1NC → CN.CNCC1C=NCC1: 242